Calculated reactions, lowest barriers found (gas phase, electronic energies; closed-shell steps only; machine-learned potential, ±2 kJ/mol)

Start: N#CCc1ncccc1OC(F)(F)F
  N#C/C=C1\NC=CC=C1OC(F)(F)F   ΔE = +41 kJ/mol, barrier 259 kJ/mol  (hydrogen shift)

Start: Oc1cccnc1
  O=C1C=CC=NC1   ΔE = +79 kJ/mol, barrier 313 kJ/mol  ([1,3] hydrogen shift)
  O=C1C=NC=CC1   ΔE = +92 kJ/mol, barrier 326 kJ/mol  (hydrogen shift)
  Oc1cc[c-][nH+]c1   ΔE = +190 kJ/mol, barrier 375 kJ/mol  ([1,2] hydrogen shift)